Calculated reactions, lowest barriers found (gas phase, no zero-point energy; products apart; closed-shell steps only)

# C=C(CC)CC(C)N(C)C
  CC[C@]1(C)C[C@@]1(C)N(C)C   barrier 326 ± 9 kJ/mol, energy change 16 ± 3 kJ/mol
  C.C=C(/C=C\N(C)C)CC   barrier 415 ± 9 kJ/mol, energy change 73 ± 3 kJ/mol